Substituent effects on [R]CC=C=O with methanethiol (addition), calculated (electronic energies, gas phase; relative to separate molecules; lowest routes found; from a machine-learned potential)

R = 4-cyanophenyl: CS.N#Cc1ccc(CC=C=O)cc1 → CSC(=O)CCc1ccc(C#N)cc1

| R | barrier (kcal/mol) | reaction energy (kcal/mol) |
|---|---|---|
| 4-cyanophenyl | 29.3 ± 1.0 | -38.3 ± 1.0 |
| 4-methylphenyl | 30.1 ± 0.9 | -37.7 ± 0.9 |
| fluoromethyl | 30.2 ± 0.6 | -37.3 ± 0.6 |
| H | 30.3 ± 0.4 | -36.9 ± 0.4 |
| oxiranyl | 30.4 ± 0.6 | -37.2 ± 0.6 |
| fluoro | 31.1 ± 0.5 | -35.7 ± 0.5 |
| 2-oxopropyl | 31.4 ± 0.7 | -36.2 ± 0.7 |
| nitro | 32.7 ± 0.7 | -37.9 ± 0.6 |
| methoxy | 33.5 ± 0.6 | -36.2 ± 0.6 |
| acetamido | 34.8 ± 0.7 | -38.6 ± 0.7 |
| 4-aminophenyl | 36.6 ± 0.9 | -38.0 ± 0.9 |